Reactions found by calculation (gas phase, electronic energies; reactants and products apart; closed-shell steps only)

CC1=C(Cl)[C@H:1](F)[C@@H:2]1C>>CC(/C(Cl)=[CH:1]/F)=[CH:2]/C
broken C1-C2
ΔE = 0.3 ± 0.6 kcal/mol, barrier 36.4 ± 0.6 kcal/mol

C[C@@H]1C([CH3:1])=C(Cl)[C@@H:2]1[F:3]>>CC1C(=[CH2:1])C(Cl)=[CH:2]1.[FH:3]
broken C1-H4, C2-F3; formed F3-H4
ΔE = 17.2 ± 0.6 kcal/mol, barrier 64.1 ± 0.6 kcal/mol

CC1=[C:1]([Cl:2])[C@H:3](F)[C@@H:4]1C>>CC1=[C:1]([C@@H:3](F)[Cl:2])[C@@H:4]1C
broken C1-Cl2, C3-C4; formed C1-C4, Cl2-C3
ΔE = 28.1 ± 0.6 kcal/mol, barrier 86.1 ± 0.6 kcal/mol

C[C:1]1=C(Cl)[C@H:2]([F:3])[C@@H:4]1C>>C[C:1]1=C(Cl)[C@@H:2]1[C@@H:4](C)[F:3]
broken C1-C4, C2-F3; formed C1-C2, F3-C4
ΔE = 26.1 ± 0.6 kcal/mol, barrier 94.5 ± 0.6 kcal/mol

CCCC1=N[CH2:1][CH2:2][CH:3](C)[O:4]1>>CCCC(N=[CH2:1])=[O:4].C[CH:3]=[CH2:2]
broken C1-C2, C3-O4
ΔE = 34.0 ± 0.7 kcal/mol, barrier 51.6 ± 0.7 kcal/mol

CCCC1=[N:1]CC[CH:2]([CH3:3])[O:4]1>>CCCC([NH:1]CC[CH:2]=[CH2:3])=[O:4]
broken C2-O4, C3-H5; formed N1-H5
ΔE = 1.1 ± 0.7 kcal/mol, barrier 58.8 ± 0.7 kcal/mol

CCCC1=NCC[CH:1]([CH3:2])[O:3]1>>CCC/C(=N/CC[CH:1]=[CH2:2])[OH:3]
broken C1-O3, C2-H4; formed O3-H4
ΔE = 18.4 ± 0.7 kcal/mol, barrier 66.9 ± 0.7 kcal/mol

CCCC1=[N:1]C[CH2:2][CH:3](C)[O:4]1>>CCCC([NH:1]C/[CH:2]=[CH:3]/C)=[O:4]
broken C2-H5, C3-O4; formed N1-H5
ΔE = -0.1 ± 0.7 kcal/mol, barrier 75.1 ± 0.7 kcal/mol

CC[CH2:1][C:2]1=NCCC(C)[O:3]1>>CC[CH:1]=[C:2]=NCCC(C)[OH:3]
broken C1-H4, C2-O3; formed O3-H4
ΔE = 34.8 ± 0.7 kcal/mol, barrier 79.0 ± 0.7 kcal/mol

CCC[C:1]1=N[CH2:2][CH2:3][CH:4](C)O1>>CCC[CH:1](N=[CH2:2])O[C:4](C)=[CH2:3]
broken C2-C3, C4-H5; formed C1-H5
ΔE = 30.8 ± 0.7 kcal/mol, barrier 97.1 ± 0.7 kcal/mol

CCC(C)(OC)[CH2:2]/N=C\N=[CH2:1]>>CCC(C)(OC)/[CH:2]=N\C=N/[CH3:1]
broken C2-H3; formed C1-H3
ΔE = -1.1 ± 0.8 kcal/mol, barrier 32.4 ± 0.8 kcal/mol

C=N/C=N\C[C:1](C)([CH2:2]C)[O:3]C>>C=N/C=N\C/[C:1](C)=[CH:2]/C.C[OH:3]
broken C1-O3, C2-H4; formed O3-H4
ΔE = 16.2 ± 0.8 kcal/mol, barrier 68.3 ± 0.8 kcal/mol

O=C=C=NC(=[O:1])[CH2:2]F>>O=C=C=N/C([OH:1])=[CH:2]\F
broken C2-H3; formed O1-H3
ΔE = 17.2 ± 0.6 kcal/mol, barrier 71.0 ± 0.6 kcal/mol

O=C=[C:1]1[C:2](=O)[N:3]1[Cl:4]>>O=C=[C:1]=[N:3][C:2](=O)[Cl:4]
broken C1-C2, N3-Cl4; formed C2-Cl4
ΔE = -35.2 ± 0.5 kcal/mol, barrier 19.3 ± 2.1 kcal/mol

O=C1C(=[C:1]=O)[N:2]1[Cl:3]>>O=C1C([C:1](=O)[Cl:3])=[N:2]1
broken N2-Cl3; formed C1-Cl3
ΔE = -38.3 ± 0.5 kcal/mol, barrier 22.3 ± 2.1 kcal/mol

CC(N)(F)[CH:1]=[NH:2].C[C:3]1=C([SiH3])[PH:4]1>>C[C@](N)(F)[CH2:1][NH:2][C@@:3]1(C)C([SiH3])=[P:4]1
broken P4-H5; formed C1-H5, N2-C3
ΔE = -19.3 ± 0.8 kcal/mol, barrier 17.7 ± 0.8 kcal/mol